Calculated reactions, lowest barriers found (gas phase, no zero-point energy; products apart; ±2 kJ/mol)

reactant: FC1CCC(=S)C1
product: FC1CC=C(S)C1
barrier: 228 kJ/mol
reaction energy: 11 kJ/mol

reactant: FC1CCC(=S)C1
product: F.S=C1C=CCC1
barrier: 229 kJ/mol
reaction energy: 33 kJ/mol

reactant: FC1CCC(=S)C1
product: F.S=C1CC=CC1
barrier: 258 kJ/mol
reaction energy: 59 kJ/mol

reactant: FC1CCC(=S)C1
product: FC1C=C(S)CC1
barrier: 263 kJ/mol
reaction energy: 9 kJ/mol

reactant: FC1CCC(=S)C1
product: C=C(F)CCC=S
barrier: 298 kJ/mol
reaction energy: 87 kJ/mol

reactant: FC1CCC(=S)C1
product: F[C@@H]1C[C@]2(S)C[C@H]12
barrier: 349 kJ/mol
reaction energy: 132 kJ/mol

reactant: FC1CCC(=S)C1
product: FC1CCCC1=S
barrier: 366 kJ/mol
reaction energy: 18 kJ/mol